Computed activation energies (gas phase, no zero-point energy; from a machine-learned potential, ±4 kJ/mol)

C=CC(O/C=C/CO)c1cccs1

| product | barrier (kJ/mol) | kind |
|---|---|---|
| O=CC(CO)C/C=C/c1cccs1 | 131 | [3,3] sigmatropic shift |
| C=C/C=C1\SC=C[C@@H]1[C@@H](C=O)CO | 147 | [3,3] sigmatropic shift |
| C=C=COC(C=C)c1cccs1.O | 330 | loss of water |